Calculated start, saddle point and product (gas phase, electronic energies; ±0.6 kcal/mol)

C#CC1=NC1(F)F → [C-]#[N+]C(F)(F)C#C

Reactant (Å):
C 0.79 -0.49 2.21
C 0.26 -0.40 1.12
C -0.30 -0.24 -0.15
N -1.24 -0.72 -0.89
C -0.43 0.33 -1.43
F 0.39 0.06 -2.45
F -0.98 1.52 -1.65
H 1.24 -0.58 3.16

Transition state (Å), 56.9 kcal/mol above it:
C 0.95 0.04 1.50
C 0.08 -0.36 0.74
C -1.05 -1.13 0.18
N -1.44 -0.83 -1.04
C -0.44 0.08 -0.99
F 0.65 -0.10 -1.70
F -0.73 1.36 -0.91
H 1.72 0.42 2.13

Product (Å), at -6.4 kcal/mol:
C 1.40 0.63 1.20
C 0.61 0.34 0.35
C -1.91 -1.92 0.16
N -1.23 -1.06 -0.24
C -0.37 -0.02 -0.68
F 0.25 -0.43 -1.80
F -1.13 1.04 -1.01
H 2.11 0.89 1.95

Changing bonds at start, saddle and product (Å; atoms numbered as listed): C2–C3 1.40, 1.48, 3.39; C3–C5 1.41, 1.79, 2.59; C2–C5 2.75, 1.86, 1.46


OC(Cl)CC(=S)CCCl → Cl.O=CCC(=S)CCCl (loss of hydrogen chloride)

Reactant (Å):
O 0.30 0.72 2.29
C -0.68 0.95 1.36
Cl -1.89 2.15 1.97
C -0.03 1.51 0.10
C 0.77 0.44 -0.59
S 2.39 0.40 -0.54
C -0.05 -0.59 -1.35
C 0.42 -2.02 -1.19
Cl 0.12 -2.60 0.47
H -0.06 0.21 3.02
H -1.27 0.06 1.16
H 0.60 2.34 0.39
H -0.82 1.85 -0.56
H 0.01 -0.33 -2.41
H -1.10 -0.52 -1.06
H 1.49 -2.10 -1.36
H -0.11 -2.68 -1.86

Transition state (Å), 35.0 kcal/mol above it:
O -0.00 0.99 2.52
C -0.39 0.74 1.34
Cl -2.72 1.18 2.40
C 0.30 1.43 0.22
C 0.95 0.43 -0.72
S 2.56 0.40 -0.90
C 0.02 -0.49 -1.47
C 0.38 -1.96 -1.30
Cl 0.18 -2.46 0.40
H -0.82 0.76 3.07
H -1.12 -0.03 1.17
H 1.02 2.15 0.61
H -0.50 1.95 -0.32
H 0.11 -0.25 -2.53
H -1.01 -0.33 -1.18
H 1.42 -2.13 -1.56
H -0.26 -2.59 -1.90

Product (Å), at 6.3 kcal/mol:
O -0.16 1.49 2.31
C -0.35 1.08 1.19
Cl -2.46 -0.11 3.70
C 0.46 1.56 0.00
C 1.05 0.40 -0.75
S 2.65 0.10 -0.74
C 0.07 -0.46 -1.52
C 0.29 -1.95 -1.35
Cl -0.06 -2.43 0.33
H -1.45 0.63 3.37
H -1.13 0.33 0.99
H 1.23 2.24 0.36
H -0.23 2.09 -0.66
H 0.19 -0.21 -2.58
H -0.95 -0.21 -1.25
H 1.32 -2.22 -1.55
H -0.38 -2.52 -1.99

Changing bonds at start, saddle and product (Å; atoms numbered as listed): O1–H10 0.96, 1.01, 1.88; C2–Cl3 1.81, 2.60, 3.49; Cl3–H10 2.87, 2.06, 1.29